Isomers by computed energy, kcal/mol (gas phase, electronic energies; best shapes found; from a machine-learned potential, ±0.6 kcal/mol)

| isomer | energy |
|---|---|
| CCC1C=NC(=O)C1 | 0.0 |
| CC[C@H]1C[C@@H]1N=C=O | 14.9 |
| CC/C=C/C=N\C=O | 20.6 |
| C=C(/C=N\C=O)CC | 22.4 |
| C/C=C\C/C=N\C=O | 25.4 |

| isomer | energy |
|---|---|
| C1CS[C@H]2O[SiH2]C[C@@H]2C1 | 0.0 |
| O=CC1CCCS[SiH2]C1 | 15.2 |
| O=C1SCCCC1C[SiH3] | 26.8 |
| [SiH3]CC1CCCOC1=S | 42.6 |
| C=CCC(C[SiH3])C(=O)S | 46.5 |
| C=CCC(C[SiH3])C(O)=S | 47.4 |
| O=CC(C[SiH3])CCC=S | 55.9 |
| O=C=C(C[SiH3])CCCS | 57.1 |
| C1CS[C-]2[OH+][SiH2]CC2C1 | 80.1 |

| isomer | energy |
|---|---|
| C[C@]1(CS)CCC[C@H]1F | 0.0 |
| C[C@@H](F)[C@@]1(C)CS[C@@H]1C | 9.0 |
| C=C[C@](C)(CS)[C@@H](C)F | 14.9 |
| C[C@@H]1C[C@@H](F)[C@@]1(C)CS | 16.9 |

| isomer | energy |
|---|---|
| C=CC(=O)NSC | 0.0 |
| C=C/C(O)=N/SC | 7.2 |
| C=C=C(O)NSC | 39.1 |

| isomer | energy |
|---|---|
| CC(=O)OCc1ccc(N)cc1 | 0.0 |
| CC(=O)OCC1=CCC(=N)C=C1 | 27.5 |
| C[C@]1(O)OC=C2C=CC(N)=C[C@@H]21 | 35.6 |

| isomer | energy |
|---|---|
| CP(O)C(=O)CN | 0.0 |
| NCC(=O)CPO | 5.2 |
| CC(O)(CN)P=O | 7.0 |
| NCC1(O)CP1O | 11.6 |
| N/C=C(\O)CPO | 11.6 |

| isomer | energy |
|---|---|
| C=C1C(C)=NCC(C)C1(C)C | 0.0 |
| C=C1CCC(C)(C)C(C)C=N1 | 7.8 |
| C=C=NCC(C)C(C)(C)C=C | 35.9 |

| isomer | energy |
|---|---|
| CC=C=C(C)C(C)=S | 0.0 |
| C=C(C#CCC)SC | 10.2 |
| CC=C=C=C(C)SC | 14.2 |

| isomer | energy |
|---|---|
| NC/C(O)=N/C(=O)NO | 0.0 |
| NCC(=O)N/C(O)=N/O | 0.0 |
| NCC(=O)/N=C(\O)NO | 3.6 |

| isomer | energy |
|---|---|
| C=C(F)/C(N)=N/C | 0.0 |
| CN=C=C(F)CN | 28.5 |
| C[NH+]1[C-]=C(F)CN1 | 75.5 |